Loss of formaldehyde, calculated (gas phase, no zero-point energy; products apart; closed-shell steps only)

barrier, reaction energy in kcal/mol
COC(C)(O)c1ccncc1>>C/C(O)=C1/C=CN=CC1.C=O  66.0 ± 0.8  44.2 ± 0.8
C=C(C)C(O)(CNC(C)=O)OC>>C=O.CC(=O)NCC(O)=C(C)C  49.2 ± 0.8  12.7 ± 0.8
C=CCC(O)(C#N)OC>>C=CCC(O)=C=N.C=O  68.7 ± 0.7  46.3 ± 0.6
COC(O)(CBr)c1ccc(C)cc1>>C=O.CC1=CC/C(=C(/O)CBr)C=C1  67.2 ± 0.9  46.5 ± 0.9
C#CC(C)(O)OC>>C=C=C(C)O.C=O  47.5 ± 0.3  12.7 ± 0.3
C=C1SCSC1OC>>C=O.CC1=CSCS1  47.5 ± 0.6  8.6 ± 0.6
COC(O)CCCO>>C=O.CCC(O)OC  93.2 ± 0.3  18.0 ± 0.3
COCC(N)(C=O)CO>>C=O.COC/C(N)=C\O  41.9 ± 0.6  29.2 ± 0.6
CCC(CO)/C(Br)=C/S>>C=O.CC/C=C(/Br)CS  50.4 ± 0.6  24.1 ± 0.6
COC(=C=O)C/C=C\N>>C=O.N/C=C\CC#CO  66.0 ± 0.6  31.4 ± 0.6